Calculated reaction energies (gas phase, electronic energies; relative to separate molecules; products apart, ions in contact)

{"reactant": "CC(Br)C1=C(NC#CF)CC1", "reactions_kcal_mol": [{"product": "Br.C/C=C1/CC/C1=N\\C#CF", "reaction_energy": 12.3, "error": 0.8, "type": "loss of hydrogen bromide"}, {"product": "C\\C(Br)=C1/CC/C1=[NH+]/[C-]=C/F", "reaction_energy": 8.2, "error": 0.8, "type": "[1,6] hydrogen shift"}, {"product": "C.FC#C/N=C1\\CC\\C1=C\\Br", "reaction_energy": 17.7, "error": 0.8, "type": "loss of methane"}]}

* * *

{"reactant": "NOC1CCC=C=N1", "reactions_kcal_mol": [{"product": "C=CC#N.C=CON", "reaction_energy": -11.3, "error": 0.6, "type": "retro-[4+2] cycloaddition"}]}

* * *

{"reactant": "CN(C)SNCCN", "reactions_kcal_mol": [{"product": "CNC.NCCN=S", "reaction_energy": 32.0, "error": 0.6, "type": "loss of dimethylamine"}, {"product": "CN(C)S.N=CCN", "reaction_energy": 17.2, "error": 0.6}, {"product": "C=CNSN(C)C.N", "reaction_energy": 9.3, "error": 0.6, "type": "loss of ammonia"}, {"product": "C=CN.CN(C)SN", "reaction_energy": 13.2, "error": 0.6}, {"product": "C=N.CNSN(C)C", "reaction_energy": 23.6, "error": 0.6}]}

* * *

{"reactant": "CC(=O)ONC(=S)NCl", "reactions_kcal_mol": [{"product": "CC(=O)ON/C(S)=N\\Cl", "reaction_energy": 3.0, "error": 0.6, "type": "[1,3] hydrogen shift"}, {"product": "C=C1ONC(S)(NCl)O1", "reaction_energy": 30.8, "error": 0.7}]}

* * *

{"reactant": "CC(=O)ONC(=S)Nc1ccc(F)cc1", "reactions_kcal_mol": [{"product": "CC(=O)O/N=C(/S)Nc1ccc(F)cc1", "reaction_energy": 7.3, "error": 1.1, "type": "[1,3] hydrogen shift"}, {"product": "CC(=O)O/N=C(\\[S-])[NH2+]c1ccc(F)cc1", "reaction_energy": 22.8, "error": 1.1, "type": "[1,3] hydrogen shift"}]}

* * *

{"reactant": "C/C(N)=C/OP.OC1OC1(Cl)Cl", "reactions_kcal_mol": [{"product": "CC(=[NH2+])COP.O=CC(=O)Cl.[Cl-]", "reaction_energy": -35.6, "error": 0.9, "type": "loss of chloride"}]}

* * *

{"reactant": "BC1[SiH2]S1", "reactions_kcal_mol": [{"product": "[BH2-]1C2[SH+][SiH]12", "reaction_energy": 23.8, "error": 0.3}, {"product": "BC[SiH]=S", "reaction_energy": -11.1, "error": 0.3}, {"product": "[SiH3][BH2-]C#[S+]", "reaction_energy": 24.2, "error": 0.3}]}

* * *

{"reactant": "CC(=O)ONC(=S)NN", "reactions_kcal_mol": [{"product": "CC(=O)O/N=C(/S)NN", "reaction_energy": 10.7, "error": 0.6, "type": "[1,3] hydrogen shift"}, {"product": "CC(=O)ON/C(S)=N\\N", "reaction_energy": 13.7, "error": 0.6, "type": "[1,3] hydrogen shift"}, {"product": "CC(=O)OSC(=N)NN", "reaction_energy": -13.3, "error": 0.6, "type": "[3,3] sigmatropic shift"}, {"product": "CC1(O)ON1C(=S)NN", "reaction_energy": 20.4, "error": 0.6}, {"product": "C/C(O)=[N+](\\[O-])C(=S)NN", "reaction_energy": 14.7, "error": 0.6}]}

* * *

{"reactant": "CC(C)(C)NC(=S)N[N+](=O)[O-]", "reactions_kcal_mol": [{"product": "CC(C)(C)N=C=S.N=[N+]([O-])O", "reaction_energy": 21.1, "error": 0.8}, {"product": "CC(C)(C)/N=C1/NS1.O=NO", "reaction_energy": 37.8, "error": 0.8}, {"product": "CC(C)(C)NC(=S)O[N+](=N)[O-]", "reaction_energy": 18.0, "error": 0.8, "type": "[1,3] shift of a group"}]}

* * *

{"reactant": "O=[N+]([O-])C1C=CC=CC=C1", "reactions_kcal_mol": [{"product": "O=[N+]([O-])[C@@H]1[C@H]2C=CC=C[C@H]21", "reaction_energy": 2.9, "error": 0.7, "type": "ring closure (ring of 3)"}, {"product": "O=NOC1C=CC=CC=C1", "reaction_energy": 1.2, "error": 0.7, "type": "[2,7] sigmatropic shift"}, {"product": "O=[N+]([O-])C1=CC=CCC=C1", "reaction_energy": -1.4, "error": 0.7, "type": "[1,5] hydrogen shift"}, {"product": "[O-][N+](O)=c1cccccc1", "reaction_energy": 3.4, "error": 0.8, "type": "[1,3] hydrogen shift"}]}

* * *

{"reactant": "CC1=CN=CCC1Br", "reactions_kcal_mol": [{"product": "CC1=CCC(Br)N=C1", "reaction_energy": 1.2, "error": 0.6, "type": "[1,5] shift of a group"}, {"product": "Br.Cc1cccnc1", "reaction_energy": -9.5, "error": 0.7, "type": "loss of hydrogen bromide"}, {"product": "C[C@H]1C=NC=C[C@H]1Br", "reaction_energy": 2.9, "error": 0.6, "type": "[1,5] hydrogen shift"}, {"product": "C=C/N=C\\C(C)=C\\Br", "reaction_energy": 26.4, "error": 0.6, "type": "ring opening"}, {"product": "C=C1C=NCCC1Br", "reaction_energy": 2.7, "error": 0.6, "type": "[1,5] hydrogen shift"}]}

* * *

{"reactant": "C=CC(=C=CNC)SC", "reactions_kcal_mol": [{"product": "C/C=C(\\C#CNC)SC", "reaction_energy": 3.5, "error": 0.6, "type": "[1,5] hydrogen shift"}, {"product": "C=CC#CCNC.C=S", "reaction_energy": 34.0, "error": 0.6}, {"product": "C=C/C(=C/C=N/C)SC", "reaction_energy": -17.7, "error": 0.6, "type": "[1,3] hydrogen shift"}, {"product": "CSC1=CC[NH+](C)C=[C-]1", "reaction_energy": 36.0, "error": 0.7, "type": "ring closure (ring of 6)"}, {"product": "C/N=C\\C1=C(SC)C1C", "reaction_energy": 11.6, "error": 0.6}]}